Loss of hydrogen sulfide, calculated (gas phase, no zero-point energy; products apart; closed-shell steps only; machine-learned potential)

barrier, reaction energy in kJ/mol
- O=C1SCC(S)(Cl)S1 → O=c1scc(Cl)s1.S: 270 ± 9, 55 ± 2
- C/C(CS)=N/CCl → C=C(C)/N=C\Cl.S: 252 ± 2, 69 ± 2
- S[C@]12CCO[C@H]1CC2 → C1=C2CCC2OC1.S: 329 ± 2, 151 ± 2
- CSC(S)COCP → CS/C=C/OCP.S: 273 ± 9, 70 ± 2
- C[C@]1(Cl)O[C@H](S)CC1=O → CC1(Cl)OC=CC1=O.S: 252 ± 3, 65 ± 3
- COC(S)(NOC=N)N(C)C → CO/C(=N/OC=N)N(C)C.S: 104 ± 3, 4 ± 3